Calculated relative energies of isomers, kcal/mol (electronic energies, gas phase; best shapes found)

O=C(Cl)C=S  0
O=CC(=S)Cl  5 ± 1
Cl[C@@]12O[C@@H]1S2  62 ± 1

C=C=C(OC)[SiH2]C  0
CO/C=C1/C[SiH]1C  3 ± 1
COC#CC[SiH2]C  8 ± 1
CO[C]/C=C\[SiH2]C  33 ± 1

C=CC1=NSNOC1=C  0
C=C/C(=N/[S+]=N)C(=C)[O-]  12 ± 2
C=C/C(=N/[NH+]=S)C(=C)[O-]  21 ± 1
C=C=C(C=C)NSN=O  23 ± 1

C[C@@H]1BC[C@](C)(C#N)[C@H]1C  0
C[C@@H]1BC[C@@H]1C(C)(C)C#N  24 ± 1
BCC(C=C)C(C)(C)C#N  27 ± 1
B=C(C)C(C)C(C)(C)C#N  44 ± 1